Calculated reactions, lowest barriers found (gas phase, no zero-point energy; reactants and products apart; closed-shell steps only)

# CC[C@@]1(O)[SiH2]N(C)[C@H]1F

| product | barrier (kcal/mol) | reaction energy (kcal/mol) |
|---|---|---|
| CCC(O)(/C=N/C)[SiH2]F | 28 ± 1 | -35 ± 1 |
| CCC(=O)C(F)[N+](C)=[SiH-].[H][H] | 57 ± 1 | 36 ± 1 |
| C=N[C@@H](F)[C@](O)([SiH3])CC | 72 ± 1 | 19 ± 1 |
| CCC(O)([SiH3])/C(F)=N/C | 78 ± 1 | 10 ± 1 |

# CCC(C)/C=N/C=N

| product | barrier (kcal/mol) | reaction energy (kcal/mol) |
|---|---|---|
| CC[C@@H](C)[C@@H]1N=CN1 | 35 ± 1 | 13 ± 1 |
| C#N.CCC(C)C=N | 61 ± 1 | 11 ± 1 |
| CCC(C)C#N.[CH]N | 81 ± 1 | 44 ± 1 |

# CC1=C(N)OC1.NCC(F)C=O

| product | barrier (kcal/mol) | reaction energy (kcal/mol) |
|---|---|---|
| C[C@@]1([C@H](O)[C@H](F)CN)COC1=N | 0 ± 1 | -38 ± 1 |
| CC1=C(N[C@@H](O)[C@@H](F)CN)OC1 | 31 ± 1 | -16 ± 1 |
| C[C@@]1(NC[C@@H](F)C=O)CO[C@H]1N | 57 ± 1 | -23 ± 1 |

# C[C@@H]1[C@@H](S)C[C@@H](N)[Si@@H]1O

| product | barrier (kcal/mol) | reaction energy (kcal/mol) |
|---|---|---|
| CC[Si@@H](O)[C@H](N)CC=S | 72 ± 1 | 13 ± 1 |
| C[C@H](C=S)[Si@@H](O)[C@@H](C)N | 105 ± 1 | 9 ± 1 |

# CCCC(CF)SC

| product | barrier (kcal/mol) | reaction energy (kcal/mol) |
|---|---|---|
| C=C(CCC)SC.F | 63 ± 1 | 8 ± 1 |
| CC/C=C/CF.CS | 69 ± 1 | 23 ± 1 |
| CCCCC(F)SC | 88 ± 1 | -3 ± 1 |
| CS[C@H]1C[C@@H](C)C1.F | 92 ± 1 | 14 ± 1 |

# BCOC#CCNC

| product | barrier (kcal/mol) | reaction energy (kcal/mol) |
|---|---|---|
| B=C.CNCC=C=O | 40 ± 1 | -4 ± 1 |
| C=[BH-][OH+]C#CCNC | 69 ± 1 | 18 ± 1 |
| BCOC#C.C=NC | 75 ± 1 | 21 ± 1 |

# C/C(=C\Br)ON.COC(O)Cl

| product | barrier (kcal/mol) | reaction energy (kcal/mol) |
|---|---|---|
| CC(C)(ON)[C@@H](Br)O[C@@H](O)Cl | 88 ± 1 | -27 ± 1 |
| CO[C@@H](Cl)[C@@H](Br)[C@@](C)(O)ON | 94 ± 1 | -22 ± 1 |

# O=C(Br)[C@@]12C=C1[C@@H]2Cl

| product | barrier (kcal/mol) | reaction energy (kcal/mol) |
|---|---|---|
| O=C=C1C=C(Br)C1Cl | 28 ± 1 | -37 ± 1 |
| O=C=C(Br)C=C=CCl | 30 ± 1 | -30 ± 1 |
| O=C(Br)C1=CC/1=C\Cl | 30 ± 1 | -19 ± 1 |

# C=NC(C)CN(N)C(=S)C=N

| product | barrier (kcal/mol) | reaction energy (kcal/mol) |
|---|---|---|
| CC1CN(C(=S)C=N)NCN1 | 57 ± 1 | -14 ± 1 |
| C=NC(C)/C=N/C(=S)C=N.N | 69 ± 2 | 0 ± 1 |

# CC1(SC(C)(C)[SiH2]N)CC1

| product | barrier (kcal/mol) | reaction energy (kcal/mol) |
|---|---|---|
| C=C(CC)SC(C)(C)[SiH2]N | 75 ± 2 | -7 ± 1 |
| C/C=C(/C)SC(C)(C)[SiH2]N | 102 ± 2 | -8 ± 1 |

# C/C=C(\Cl)Br.FCF

| product | barrier (kcal/mol) | reaction energy (kcal/mol) |
|---|---|---|
| C[C@@H](F)[C@@](Cl)(Br)CF | 83 ± 1 | -20 ± 1 |
| C[C@@H](CF)[C@@](F)(Cl)Br | 93 ± 1 | -20 ± 1 |

# F[C@]1(C(=S)Br)[C@@H]2C[C@]21F

| product | barrier (kcal/mol) | reaction energy (kcal/mol) |
|---|---|---|
| C=C/C(F)=C(\F)C(=S)Br | 35 ± 2 | -29 ± 1 |
| C=C(F)/C=C(/F)C(=S)Br | 39 ± 1 | -29 ± 1 |
| F[C@]1(Br)S[C@]12[C@@H]1C[C@]12F | 44 ± 1 | 13 ± 1 |
| FC1=C(C(=S)Br)C(F)C1 | 47 ± 1 | -31 ± 1 |